Calculated reaction energies (electronic energies, gas phase; reactants and products apart; closed-shell steps only; from a machine-learned potential)

{"reactant": "CCCC(N)(O)S", "reactions_kj_mol": [{"product": "CCCC(N)=O.S", "reaction_energy": -24, "error": 2, "type": "loss of hydrogen sulfide"}, {"product": "CCCC([NH3+])(O)[S-]", "reaction_energy": 66, "error": 2, "type": "[1,3] hydrogen shift"}, {"product": "CCCC(=N)O.S", "reaction_energy": 23, "error": 2, "type": "loss of hydrogen sulfide"}, {"product": "CCCC(N)=S.O", "reaction_energy": -8, "error": 2, "type": "loss of water"}, {"product": "CCCC(=O)S.N", "reaction_energy": 4, "error": 2, "type": "loss of ammonia"}, {"product": "CCCC(=N)S.O", "reaction_energy": 38, "error": 2, "type": "loss of water"}]}


{"reactant": "SC1(CCl)CNN1", "reactions_kj_mol": [{"product": "[S-]C1(CCl)CN[NH2+]1", "reaction_energy": 47, "error": 2, "type": "[1,3] hydrogen shift"}, {"product": "ClCC1=NNC1.S", "reaction_energy": 53, "error": 2, "type": "loss of hydrogen sulfide"}, {"product": "SC1(Cl)CCNN1", "reaction_energy": -86, "error": 2}, {"product": "CNNC(=S)CCl", "reaction_energy": -99, "error": 2}]}


{"reactant": "NCC(N)(O)CS", "reactions_kj_mol": [{"product": "N.NCC(=O)CS", "reaction_energy": 48, "error": 2, "type": "loss of ammonia"}, {"product": "NC/C(N)=C/S.O", "reaction_energy": 66, "error": 2, "type": "loss of water"}, {"product": "N=C(CN)CS.O", "reaction_energy": 61, "error": 2, "type": "loss of water"}, {"product": "N.NC/C(O)=C/S", "reaction_energy": 73, "error": 2, "type": "loss of ammonia"}, {"product": "C=S.NCC(N)O", "reaction_energy": 130, "error": 2}]}


{"reactant": "C#CC(O)F.COC(=O)CP", "reactions_kj_mol": [{"product": "C=C(O/C(=C\\P)OC)C(O)F", "reaction_energy": -24, "error": 3, "type": "addition"}, {"product": "C#CC(F)OC(=O)CP.CO", "reaction_energy": 33, "error": 3}, {"product": "COC(O)(C=C=C(O)F)CP", "reaction_energy": 19, "error": 3, "type": "addition"}]}


{"reactant": "NC(O)(C[SiH3])c1ccccc1", "reactions_kj_mol": [{"product": "C=C(N)c1ccccc1.O[SiH3]", "reaction_energy": -32, "error": 3}, {"product": "N.O=C(C[SiH3])c1ccccc1", "reaction_energy": 18, "error": 3, "type": "loss of ammonia"}, {"product": "N=C(C[SiH3])c1ccccc1.O", "reaction_energy": 40, "error": 3, "type": "loss of water"}, {"product": "C[SiH3].NC(=O)c1ccccc1", "reaction_energy": -22, "error": 3}, {"product": "N.O/C(=C\\[SiH3])c1ccccc1", "reaction_energy": 55, "error": 3, "type": "loss of ammonia"}, {"product": "OC1(C[SiH3])NC12C=CCC=C2", "reaction_energy": 190, "error": 3}]}


{"reactant": "CC(N)(O)c1ccc(C(F)(F)F)cc1", "reactions_kj_mol": [{"product": "CC(=O)c1ccc(C(F)(F)F)cc1.N", "reaction_energy": 22, "error": 4, "type": "loss of ammonia"}, {"product": "CC(N)=O.FC(F)(F)c1ccccc1", "reaction_energy": -8, "error": 4}, {"product": "C.NC(=O)c1ccc(C(F)(F)F)cc1", "reaction_energy": -22, "error": 4, "type": "loss of methane"}]}


{"reactant": "CN1CC2=CC(N)N1C2", "reactions_kj_mol": [{"product": "C=C(/C=C/N)C/N=N/C", "reaction_energy": -234, "error": 3}]}


{"reactant": "CC#CC(N)(O)CCN", "reactions_kj_mol": [{"product": "CC#CC(=O)CCN.N", "reaction_energy": 23, "error": 3, "type": "loss of ammonia"}, {"product": "C/C=C1\\[NH2+]CCC1(N)[O-]", "reaction_energy": 81, "error": 3}, {"product": "CC#CC(=N)CCN.O", "reaction_energy": 36, "error": 3, "type": "loss of water"}, {"product": "C#CC.NCCC(N)=O", "reaction_energy": -18, "error": 3}, {"product": "C#CC.N=C(O)CCN", "reaction_energy": 37, "error": 3}]}


{"reactant": "C#CN(N)CF", "reactions_kj_mol": [{"product": "C=[N+](N)/[C-]=C\\F", "reaction_energy": 113, "error": 2, "type": "[1,4] shift of a group"}, {"product": "C=C1NN1CF", "reaction_energy": -9, "error": 2}]}


{"reactant": "F/C=N\\OF", "reactions_kj_mol": [{"product": "[O-]/[N+](F)=C\\F", "reaction_energy": -104, "error": 2, "type": "[1,2] shift of a group"}, {"product": "F.[C-]#[N+]OF", "reaction_energy": 173, "error": 2, "type": "loss of hydrogen fluoride"}]}


{"reactant": "C#CCC(N)(O)CCC#N", "reactions_kj_mol": [{"product": "C#CCC(=O)CCC#N.N", "reaction_energy": 40, "error": 3, "type": "loss of ammonia"}, {"product": "C=C=C.N#CCCC(N)=O", "reaction_energy": -4, "error": 3}, {"product": "C=C=C.N#CCCC(=N)O", "reaction_energy": 48, "error": 3}, {"product": "C#CCC(=N)CCC#N.O", "reaction_energy": 56, "error": 3, "type": "loss of water"}, {"product": "N=C1C=C=CC(N)(O)CC1", "reaction_energy": 46, "error": 3}]}


{"reactant": "FC1=C=NN=C(CCl)NO1", "reactions_kj_mol": [{"product": "N=C(CCl)N=[N+]=C=C([O-])F", "reaction_energy": -288, "error": 3, "type": "ring opening"}]}